Isomers by computed energy, eV (electronic energies, gas phase; best shapes found; ±0.02 eV)

| isomer | energy |
|---|---|
| O=CC/C=C/Br | 0.00 |
| BrCC1C=CO1 | 0.89 |
| Br[C@H]1O[C@H]2C[C@@H]12 | 1.22 |

---

| isomer | energy |
|---|---|
| CN1CCC(=O)N(C)C1 | 0.00 |
| COC1=NCN(C)CC1 | 0.65 |
| C=NC(C/C=N/C)OC | 1.74 |
| C=NCCC(N=C)OC | 1.87 |
| COC1=CC[NH+](C)C[N-]1 | 2.54 |

---

| isomer | energy |
|---|---|
| C=C1CC(C)(F)C=N1 | 0.00 |
| CC1=CN=C(CF)C1 | 0.04 |
| CC1=N[C@H]2C[C@@]2(F)C1 | 0.47 |

---

| isomer | energy |
|---|---|
| C=C(C(=O)CC)C(C)N | 0.00 |
| C=C1C(C)NOC1(C)C | 1.48 |
| C=C(C)C(=C)C(C)NO | 2.02 |
| C=C1C(C)[NH+]([O-])C1(C)C | 2.75 |

---

| isomer | energy |
|---|---|
| C=C(CC)OCCN | 0.00 |
| CC/C=C/OCCN | 0.22 |
| NCCOC1CCC1 | 0.41 |
| NCCOCC1CC1 | 0.61 |
| CCC[CH-]/[O+]=C\CN | 2.29 |

---

| isomer | energy |
|---|---|
| CC(=N)C(C)F | 0.00 |
| C/N=C/C(C)F | 0.40 |
| C[C@H](F)[C@H]1CN1 | 0.84 |
| [CH2-]/[NH+]=C\C(C)F | 1.71 |